Calculated relative energies of isomers, kcal/mol (gas phase, no zero-point energy; best shapes found; machine-learned potential, ±0.6 kcal/mol)

isomer,energy
CC(O)(O)c1cccs1,0.0
C[C@]1(O)O[C@]12C=CCS2,30.2
C[C@]1(O)O[C@@]12CC=CS2,30.6
OC1(O)CC12C=CCS2,33.7

isomer,energy
CS(=O)(=O)CC(O)(O)CO,0.0
CS(=O)(O)=CC(O)(O)CO,46.1
C=S(=O)(O)CC(O)(O)CO,47.8

isomer,energy
C=C[C@@H](Cl)[C@H](C)F,0.0
CCC(Cl)/C=C/F,2.2
CC(Cl)/C=C\CF,3.2
C[C@@H]1C[C@@H](F)[C@H]1Cl,3.4
C[C@H]1[C@H](Cl)[C@@H]1CF,9.5

isomer,energy
OC(O)(CC(F)(F)F)c1cccs1,0.0
O[C@]1(CC(F)(F)F)O[C@]12C=CCS2,30.1
O[C@]1(CC(F)(F)F)O[C@@]12CC=CS2,30.9

isomer,energy
C[C@H]1CS[C@](C)(Cl)N1,0.0
CC1(Cl)NCCCS1,1.0
C=CCSC(C)(N)Cl,18.1

isomer,energy
CC1=C(N)C(=O)C1O,0.0
C/C=C(/N)C(=O)C=O,0.5
C/C(=C/O)C(N)=C=O,7.7
C=C1C(N)=C(O)C1O,16.7
C[C@]12O[C@H]1C(=O)[C@@H]2N,24.0
C[C@]12C(=N)[C@]1(O)[C@H]2O,40.2